Isomers, calculated energies in kcal/mol (gas phase, electronic energies; best shapes found; from a machine-learned potential)

O=C1CN2SCC1S2 < O=C1C=CSN(S)C1 < O=C(/C=N/S)CC=S < O=C(/C=C\S)CN=S < O=C1CC=[S+]N([S-])C1 < OC1=C=CSN(S)C1
0, 8 ± 1, 14 ± 1, 29 ± 2, 37 ± 2, 50 ± 1